Easiest reactions found, calculated (electronic energies, gas phase)

reaction, barrier, reaction energy (kJ/mol)
O/C=C1\CN=C=C1S>>O/C=C1\CN=CC1=S  44 ± 9  -275 ± 9
O/C=C1\CN=C=C1S>>OCC1=C([S-])C#[N+]C1  126 ± 9  4 ± 9
C=C[C@@H]1C(C)=C(C)[C@@H]1N>>C=C/C=C(C)\C(C)=C\N  97 ± 3  -42 ± 3
C=C[C@@H]1C(C)=C(C)[C@@H]1N>>C=C/C=C(C)/C(C)=C\N  155 ± 3  -46 ± 3
C=C[C@@H]1C(C)=C(C)[C@@H]1N>>C/C=C/C(C)=C(/C)C=N  179 ± 3  -55 ± 3
C=C[C@@H]1C(C)=C(C)[C@@H]1N>>C=C=C(C)C(N)/C=C/C  240 ± 3  42 ± 3
C=C[C@@H]1C(C)=C(C)[C@@H]1N>>C=CC(C=N)/C(C)=C/C  373 ± 3  -16 ± 3